Calculated reactions and barriers (electronic energies, gas phase; relative to the pair in contact; machine-learned potential, ±1.2 kcal/mol)

O=C1NC(=O)[CH:1]=C1c1ccncc1.[O-][N+]([O-])=[CH2:2] → O=C1NC([O-])=C(c2ccncc2)[CH:1]1[CH2:2][N+](=O)[O-] (addition): formed C1–C2; barrier 2.6 kcal/mol   energy change -28.3 kcal/mol

C=[N+]([O-])[O-:2].O=C1NC(=O)[CH:1]=C1c1ccncc1 → C=[N+]([O-])[O:2][CH:1]1C(=O)NC([O-])=C1c1ccncc1 (addition): formed C1–O2; barrier 5.7 kcal/mol   energy change -1.2 kcal/mol